Isomers by computed energy, kcal/mol (gas phase, no zero-point energy; best shapes found)

isomer,energy
CC(=S)C1(F)CN=NC1,0.0
C=C(S)C1(F)CN=NC1,5.2 ± 0.6
CC(=S)C1(F)C=[NH+][N-]C1,20.5 ± 0.6
C=NN1CC(F)=C(C)S1,21.1 ± 0.7
C[C@H]([S-])[C@]1(F)C=[N+]=NC1,47.9 ± 2.1

---

isomer,energy
CC1=N[C@H](F)[C@H]([SiH3])CN1,0.0
CC(=N)/N=C(/F)C(C)[SiH3],9.3 ± 0.6
C=C1NC[C@@H]([SiH3])[C@@H](F)N1,10.3 ± 0.6
C=N/C(C)=N\C(F)C[SiH3],23.9 ± 0.6
C=C1[N-][C@H](F)[C@H]([SiH3])C[NH2+]1,52.9 ± 0.6
CC1=NC(F)[C-]([SiH3])C[NH2+]1,66.3 ± 0.7

---

isomer,energy
COC1=CCSCOC1,0.0
COC1=COCSCC1,0.1 ± 0.6
COC1C=CSCOC1,2.1 ± 0.6
CO[C@]12COCS[C@@H]1C2,41.0 ± 0.6

---

isomer,energy
C=C(C(=N)N)/C(N=C=O)=N/N,0.0
NC1=C(C2=N[NH2+]C([O-])=N2)CN1,15.7 ± 0.8
N/N=C(\N=C=O)C1=C(N)NC1,17.6 ± 0.8